Easiest reactions found, calculated (electronic energies, gas phase; reactants and products apart)

Reactions of C=[N+](C)[O-].S=C=S
- CN1CSC(=S)O1: activation energy 16 ± 1 kcal/mol; reaction energy -11 ± 1 kcal/mol  ([3+2] cycloaddition)
- C=[N+]([O-])CC(=S)S: activation energy 30 ± 1 kcal/mol; reaction energy +7 ± 1 kcal/mol  (addition)
- C=[N+](C)[S-].O=C=S: activation energy 43 ± 2 kcal/mol; reaction energy -32 ± 1 kcal/mol
- C=[N+]([O-])CSC=S: activation energy 46 ± 1 kcal/mol; reaction energy +10 ± 1 kcal/mol  (addition)
- C=[N+](C)C(=S)S[O-]: activation energy 66 ± 1 kcal/mol; reaction energy -5 ± 1 kcal/mol


Reactions of S=C=S.c1ccncc1
- S=C1S[C@H]2C=C[C@@H]1C=N2: activation energy 43 ± 1 kcal/mol; reaction energy +22 ± 1 kcal/mol  ([4+2] cycloaddition)
- S=C1S[C@H]2C=C[C@@H]1N=C2: activation energy 44 ± 1 kcal/mol; reaction energy +22 ± 1 kcal/mol  ([4+2] cycloaddition)
- S=C1SC2C=CN1C=C2: activation energy 60 ± 1 kcal/mol; reaction energy +43 ± 1 kcal/mol  ([4+2] cycloaddition)
- S=C1SN2C=CC1C=C2: activation energy 62 ± 1 kcal/mol; reaction energy +44 ± 1 kcal/mol  ([4+2] cycloaddition)


Reactions of S=C=S.c1cc[nH]c1
- S=C1S[C@H]2NC=C[C@@H]12: activation energy 40 ± 1 kcal/mol; reaction energy +19 ± 1 kcal/mol  ([2+2] cycloaddition)
- S=C(S)c1ccc[nH]1: activation energy 47 ± 1 kcal/mol; reaction energy -6 ± 1 kcal/mol  (addition)
- S=C(S)n1cccc1: activation energy 51 ± 1 kcal/mol; reaction energy +4 ± 1 kcal/mol  (addition)
- S=C(S)C1C=CN=C1: activation energy 58 ± 1 kcal/mol; reaction energy +23 ± 1 kcal/mol  (addition)